Computed reactant, transition state and product (gas phase, no zero-point energy; ±3 kJ/mol)

CN(C=O)C(=N)C(C)(O)O → CC(=O)O.CN([C]N)C=O (loss of acetic acid)

Start (Å)
C 0.283 -0.187 -2.352
N 0.179 0.314 -0.985
C 0.018 1.668 -0.836
O 0.085 2.309 0.189
C 0.469 -0.611 0.055
N 1.126 -1.678 -0.147
C -0.078 -0.387 1.487
C -1.542 0.008 1.507
O 0.021 -1.585 2.171
O 0.745 0.548 2.141
H -0.175 0.533 -3.024
H 1.321 -0.327 -2.655
H -0.248 -1.131 -2.435
H -0.190 2.154 -1.796
H 1.497 -1.765 -1.087
H -1.849 0.034 2.550
H -1.708 0.987 1.068
H -2.135 -0.740 0.985
H 0.774 -2.062 1.800
H 0.618 1.396 1.690

Saddle point (Å), 119 kJ/mol above the start
C 0.586 -0.170 -2.468
N 0.231 0.333 -1.146
C -0.083 1.681 -1.013
O -0.286 2.256 0.023
C 0.280 -0.476 -0.044
N 0.710 -1.687 -0.170
C -0.079 -0.365 1.831
C -1.553 -0.007 1.895
O 0.269 -1.512 2.214
O 0.762 0.678 2.220
H 0.414 0.607 -3.207
H 1.637 -0.455 -2.504
H -0.035 -1.029 -2.719
H -0.121 2.187 -1.986
H 1.076 -2.116 -1.003
H -1.825 0.052 2.949
H -1.774 0.944 1.416
H -2.133 -0.802 1.432
H 0.707 -2.123 0.795
H 0.427 1.482 1.807

Product (Å), 84 kJ/mol from the start
C 0.674 -0.109 -2.769
N 0.139 0.391 -1.510
C -0.403 1.675 -1.488
O -0.844 2.241 -0.523
C 0.147 -0.316 -0.332
N 0.720 -1.499 -0.425
C -0.069 -0.578 2.485
C -1.455 -0.003 2.464
O 0.194 -1.752 2.421
O 0.926 0.313 2.682
H 0.498 0.624 -3.551
H 1.749 -0.280 -2.697
H 0.180 -1.037 -3.054
H -0.381 2.141 -2.484
H 1.155 -1.898 -1.248
H -1.720 0.314 3.474
H -1.498 0.850 1.789
H -2.151 -0.764 2.132
H 0.766 -2.034 0.431
H 0.585 1.198 2.530

Bond lengths, start to saddle to product (Å; atoms in order): C5–C7 1.55, 1.91, 2.84; O9–H19 0.97, 1.61, 2.09; N6–H19 2.01, 1.06, 1.01


C1CC(C2CO2)C1.[F-] → [O-]C(CF)C1CCC1

Start (Å)
C -1.217 1.421 1.336
O -1.170 0.046 1.820
C -1.405 0.291 0.431
C -0.308 -0.086 -0.512
C 1.153 0.005 -0.029
C 1.453 -1.247 -0.886
C -0.057 -1.577 -0.844
H -2.102 1.951 1.675
H -0.268 1.980 1.269
H -2.413 0.025 0.116
H -0.425 0.490 -1.433
H 1.187 -0.242 1.032
H 1.657 0.957 -0.181
H 1.763 -0.975 -1.896
H 2.146 -1.991 -0.493
H -0.294 -2.197 0.023
H -0.524 -2.002 -1.732
F 1.095 2.927 0.591

Saddle point (Å), 42 kJ/mol above the start
C -1.110 1.503 1.248
O -1.108 -0.197 1.767
C -1.257 0.302 0.466
C -0.166 -0.050 -0.512
C 1.296 0.025 -0.021
C 1.583 -1.280 -0.797
C 0.064 -1.552 -0.799
H -1.963 1.910 1.752
H -0.122 1.816 1.520
H -2.246 0.137 0.024
H -0.300 0.527 -1.429
H 1.316 -0.142 1.056
H 1.870 0.915 -0.276
H 1.948 -1.069 -1.804
H 2.235 -2.020 -0.333
H -0.231 -2.134 0.075
H -0.379 -1.985 -1.697
F -1.160 3.072 0.049

Product (Å), -40 kJ/mol from the start
C -1.166 1.770 0.964
O -1.069 -0.413 1.755
C -1.214 0.286 0.613
C -0.133 -0.017 -0.443
C 1.334 0.004 0.047
C 1.591 -1.285 -0.765
C 0.064 -1.510 -0.787
H -1.955 1.997 1.679
H -0.193 2.008 1.395
H -2.191 0.119 0.083
H -0.269 0.592 -1.341
H 1.327 -0.196 1.120
H 1.948 0.878 -0.178
H 1.973 -1.056 -1.761
H 2.218 -2.057 -0.316
H -0.265 -2.092 0.075
H -0.381 -1.895 -1.705
F -1.351 2.645 -0.147

Changing bonds at start, saddle and product (Å; atoms numbered as listed): C1–O2 1.46, 1.78, 2.32; C1–F18 2.86, 1.97, 1.43


C1CC1C1CO1.[CH2-]C#N → N#CCCC([O-])C1CC1

Start (Å)
C 1.451 -0.370 -0.758
O 1.500 0.963 -1.328
C 0.226 0.335 -1.078
C -0.618 0.944 -0.017
C 0.022 1.769 1.053
C -0.829 2.431 -0.003
H 1.751 -0.442 0.278
H 1.794 -1.164 -1.406
H -0.306 0.035 -1.973
H -1.449 0.310 0.259
H 1.089 1.922 0.974
H -0.370 1.688 2.055
H -1.801 2.807 0.280
H -0.305 3.008 -0.753
C 0.119 -3.090 0.737
C -0.949 -2.591 0.002
N -1.813 -2.100 -0.638
H 0.027 -3.038 1.815
H 0.611 -3.971 0.346

Saddle point (Å), 44 kJ/mol above the start
C 1.176 -0.593 -0.681
O 1.355 1.085 -1.168
C 0.160 0.416 -0.878
C -0.601 0.917 0.316
C 0.157 1.558 1.436
C -0.693 2.402 0.520
H 1.694 -0.628 0.258
H 1.533 -1.158 -1.520
H -0.501 0.258 -1.734
H -1.469 0.326 0.581
H 1.226 1.635 1.297
H -0.188 1.392 2.447
H -1.612 2.817 0.905
H -0.159 3.009 -0.197
C 0.073 -2.592 0.036
C -0.859 -2.814 -0.992
N -1.598 -2.918 -1.898
H -0.367 -2.288 0.981
H 0.819 -3.376 0.139

Product (Å), -142 kJ/mol from the start
C 0.980 -1.006 -0.578
O 1.314 1.262 -1.189
C 0.357 0.380 -0.872
C -0.489 0.809 0.349
C 0.237 1.437 1.507
C -0.620 2.279 0.598
H 1.708 -0.860 0.224
H 1.530 -1.311 -1.470
H -0.395 0.204 -1.688
H -1.363 0.212 0.593
H 1.304 1.546 1.369
H -0.112 1.244 2.514
H -1.556 2.662 0.984
H -0.077 2.890 -0.111
C 0.021 -2.124 -0.145
C -0.979 -2.486 -1.153
N -1.766 -2.823 -1.933
H -0.514 -1.831 0.758
H 0.570 -3.039 0.088

Bond lengths, start to saddle to product (Å; atoms in order): C1–O2 1.45, 1.76, 2.37; C1–C15 3.38, 2.39, 1.54